Calculated start, saddle point and product (gas phase, electronic energies; ±0.6 kcal/mol)

CCCC1=CP(C)CC1N → C.CCCC1=C(N)CP=C1 (loss of methane)

Start (Å)
C 0.23 0.38 3.22
C -1.06 0.16 2.43
C -1.02 0.80 1.05
C -0.15 0.13 0.03
C 0.46 -1.06 0.16
P 1.35 -1.63 -1.33
C -0.02 -2.52 -2.18
C 1.15 0.06 -2.05
C -0.01 0.77 -1.34
N 0.10 2.22 -1.24
H 1.09 -0.05 2.71
H 0.42 1.45 3.34
H 0.16 -0.06 4.21
H -1.27 -0.91 2.34
H -1.89 0.59 2.98
H -2.03 0.84 0.62
H -0.72 1.85 1.13
H 0.41 -1.66 1.06
H -0.21 -3.46 -1.66
H 0.29 -2.77 -3.20
H -0.94 -1.94 -2.21
H 2.07 0.61 -1.85
H 1.01 0.02 -3.14
H -0.95 0.58 -1.88
H 0.11 2.63 -2.17
H 0.99 2.46 -0.81

Saddle point (Å), 63.6 kcal/mol above the start
C 0.45 0.36 3.28
C -0.84 0.22 2.48
C -0.76 0.83 1.08
C 0.10 0.07 0.10
C 0.67 -1.17 0.29
P 1.36 -1.81 -1.18
C -0.86 -1.77 -2.38
C 1.45 -0.12 -1.88
C 0.21 0.51 -1.26
N -0.25 1.81 -1.61
H 1.28 -0.11 2.77
H 0.70 1.42 3.41
H 0.35 -0.08 4.26
H -1.13 -0.83 2.41
H -1.65 0.72 3.02
H -1.75 0.92 0.64
H -0.38 1.85 1.16
H 0.55 -1.75 1.19
H -0.64 -2.83 -2.36
H -0.82 -1.43 -3.42
H -1.86 -1.63 -1.97
H 2.35 0.36 -1.50
H 1.44 -0.11 -2.97
H -0.50 -0.51 -1.78
H -0.04 2.03 -2.57
H 0.12 2.54 -1.02

Product (Å), 6.8 kcal/mol from the start
C 0.85 1.21 2.69
C -0.33 0.25 2.64
C -0.92 0.12 1.23
C 0.04 -0.49 0.25
C 0.33 -1.90 0.23
P 1.42 -2.44 -0.95
C -1.91 -0.71 -2.86
C 1.59 -0.69 -1.56
C 0.73 0.18 -0.71
N 0.62 1.53 -1.00
H 1.63 0.89 2.00
H 0.54 2.22 2.42
H 1.28 1.25 3.69
H -0.02 -0.74 2.99
H -1.12 0.59 3.32
H -1.82 -0.49 1.27
H -1.24 1.10 0.88
H -0.14 -2.57 0.94
H -1.23 -1.42 -2.41
H -1.48 -0.32 -3.78
H -2.86 -1.20 -3.09
H 2.64 -0.38 -1.51
H 1.29 -0.63 -2.61
H -2.08 0.12 -2.17
H 1.41 1.92 -1.48
H 0.31 2.11 -0.24

Changing bonds at start, saddle and product (Å; atoms numbered as listed): P6-C7 1.85, 2.52, 4.22; C9-H24 1.10, 1.35, 3.16; C7-H24 3.25, 1.44, 1.09


NCC1=NC1=O → N#CCN.[C-]#[O+] (retro-[2+1] cycloaddition)

Start (Å)
N -0.03 -0.26 -1.72
C 0.06 0.67 -0.62
C -0.08 0.05 0.73
N -0.27 -1.19 1.14
C -0.17 -0.17 2.11
O -0.18 0.08 3.27
H 0.69 -0.96 -1.65
H -0.91 -0.74 -1.71
H -0.71 1.44 -0.71
H 1.01 1.20 -0.64

Saddle point (Å), 16.2 kcal/mol above the start
N -0.02 -0.19 -1.75
C 0.05 0.60 -0.54
C -0.12 -0.22 0.72
N -0.30 -1.42 1.02
C -0.12 0.20 2.09
O -0.16 0.26 3.24
H 0.70 -0.91 -1.73
H -0.90 -0.69 -1.80
H -0.73 1.36 -0.56
H 1.00 1.12 -0.49

Product (Å), -33.4 kcal/mol from the start
N 0.01 -0.08 -2.00
C -0.00 0.26 -0.59
C -0.20 -0.89 0.33
N -0.36 -1.81 1.01
C 0.00 1.21 2.76
O -0.07 0.97 3.86
H 0.75 -0.75 -2.19
H -0.86 -0.52 -2.26
H -0.79 0.98 -0.39
H 0.93 0.74 -0.32

Changing bonds at start, saddle and product (Å; atoms numbered as listed): C3-C5 1.40, 1.43, 3.22; N4-C5 1.41, 1.95, 3.51